Calculated reaction energies (electronic energies, gas phase; reactants and products apart; closed-shell steps only; from a machine-learned potential, ±0.6 kcal/mol)

Start: CSNNC(C)C1=CC1
- CSN1NC(C)C12CC2: ΔE -20.6 kcal/mol
- CC(=N)C1=CC1.CSN: ΔE -10.9 kcal/mol
- C.CSN/N=C/C1=CC1: ΔE 7.4 kcal/mol
- C=CC1=CC1.CSNN: ΔE 18.4 kcal/mol

Start: N/C(Br)=C/O.SC=C1CCC1
- N[C@@H](Br)[C@H](O)C1(C=S)CCC1: ΔE -31.2 kcal/mol
- N=C(Br)C(O)C1(CS)CCC1: ΔE -32.9 kcal/mol
- N[C@@](Br)(C=O)[C@@H](S)C1CCC1: ΔE -36.3 kcal/mol
- N=C(Br)[C@@H](O)[C@@H](S)C1CCC1: ΔE -32.5 kcal/mol
- O/C=C(\Br)NC1(CS)CCC1: ΔE -24.5 kcal/mol

Start: O=C(Br)C1=NCCO1
- C/C=N\C(=O)C(=O)Br: ΔE 0.3 kcal/mol
- Br.O=C=C1N=CCO1: ΔE 43.2 kcal/mol
- [O-]/C(Br)=C1/[NH+]=CCO1: ΔE 29.8 kcal/mol
- O/C(Br)=C1/N=CCO1: ΔE 18.5 kcal/mol

Start: C=C/C=C(\N)C(F)OC(C)C
- C/C=C\C(=N)C(F)OC(C)C: ΔE 1.4 kcal/mol
- CC(C)O[C@@H](F)[C@]1(N)C=CC1: ΔE 13.2 kcal/mol
- C=C/C=C(\N)C(O)F.C=CC: ΔE 17.3 kcal/mol
- CC(C)OC(F)C(=N)C1CC1: ΔE 7.1 kcal/mol

Start: CC1(N)CCNC(=O)C1
- CC1=CC(=O)NCC1.N: ΔE 12.6 kcal/mol
- CC1=CCNC(=O)C1.N: ΔE 14.4 kcal/mol
- CC1(N)C=C(O)NCC1: ΔE 21.9 kcal/mol
- CC(N)(C=C=O)CCN: ΔE 39.0 kcal/mol
- C=CC(C)(N)CC(N)=O: ΔE 13.2 kcal/mol
- CC(N)(CC=N)CC=O: ΔE 34.4 kcal/mol
- CC(=N)CCNC(C)=O: ΔE 7.9 kcal/mol
- CCNC(=O)CC(C)=N: ΔE 9.9 kcal/mol
- CC(C)(N)CCN=C=O: ΔE 13.8 kcal/mol

Start: C/C=C(NO)\C(OC)=C(/C)N
- C=O.CCC(=C=C(C)N)NO: ΔE 28.6 kcal/mol
- C/C=C(/NO)[C@@]1(OC)C[C@@H]1N: ΔE 17.6 kcal/mol

Start: Cl[C@@]12OC[C@@H]1S2
- O=C(Cl)C1CS1: ΔE -37.8 kcal/mol
- C=CSC(=O)Cl: ΔE -37.1 kcal/mol
- SC1=C(Cl)OC1: ΔE -2.2 kcal/mol
- S=C1COC1Cl: ΔE -7.5 kcal/mol
- S=C1OCC1Cl: ΔE -20.4 kcal/mol
- S=CC1(Cl)CO1: ΔE -2.3 kcal/mol
- O=CCC(=S)Cl: ΔE -28.0 kcal/mol
- SC1(Cl)C=CO1: ΔE 1.3 kcal/mol

Start: COC(C)P.S=CCC1CO1
- CO[C@@H](P)C[C@@H](S)C[C@@H]1CO1: ΔE -23.9 kcal/mol
- CC1CO1.COC(C)PC=S: ΔE -3.9 kcal/mol